Isomers by computed energy, eV (gas phase, electronic energies; best shapes found; ±0.016 eV)

| isomer | energy |
|---|---|
| CSCC(=O)C(C)F | 0.00 |
| CS/C=C(/O)C(C)F | 0.30 |
| CSC/C(O)=C(/C)F | 0.31 |

| isomer | energy |
|---|---|
| C=C(Cl)P=S | 0.00 |
| S=C1CP1Cl | 0.47 |
| ClC12CP1S2 | 0.59 |
| C=PC(=S)Cl | 0.84 |
| ClSC1=PC1 | 1.24 |